Hydrogen shift, calculated reaction energy (gas phase, no zero-point energy; closed-shell steps only; ±0.6 kcal/mol)

reaction energy in kcal/mol
- CN1[SiH2]CSC2=C1C2 → C[N+]1=[SiH]CSC2C[C-]21: 17
- O=C(F)C1=C(O)CON1 → [O-]/C(F)=C1\[NH2+]OC=C1O: 37
- C1=C[C@H]2C[C@H](CNO2)N1 → C1=C[C@H]2[CH-][C@H](CNO2)[NH2+]1: 79
- N=C1CC(S)CNN1 → N=C1CC(S)[CH-]N[NH2+]1: 79
- CSCC1NCCC1(C)C → CSCC1[NH2+]C[CH-]C1(C)C: 71
- S[C@H]1CO[C@@H]1CBr → S[C-]1C[OH+]C1CBr: 78
- CCN1CN(C)C=N1 → CCN1C=[N+](C)C[N-]1: 25
- CCC1=C(F)OCN1 → CCC1=[NH+][CH-]OC1F: 20
- CSC1CNC(=S)N1O → CSC1CN=C([S-])[NH+]1O: 22
- CC[C@H]1OCO[C@@H](C)[Si@H]1C → CC[C@H]1[OH+]CO[C@@H](C)[Si-]1C: 72
- CC[C@H]1OCO[C@@H](C)[Si@H]1C → CC[C@H]1OC[OH+][C@@H](C)[Si-]1C: 71
- C1=C[C@H]2C[C@H](CNO2)N1 → C1=C[C@H]2C[C@H](C[NH2+]O2)[N-]1: 37